Calculated reactions and barriers (gas phase, no zero-point energy; products apart; closed-shell steps only; machine-learned potential)

F[CH:2](/C=[CH:1]\Br)[F:3] → F/[CH:2]=C/[CH:1](Br)[F:3] ([1,3] shift of a group): broken C2–F3; formed C1–F3; barrier 72.4 ± 0.4 kcal/mol, energy change 6.3 ± 0.4 kcal/mol

F[CH:3](/[CH:1]=[CH:2]\Br)[F:4] → F[C@H:3]1[C@H:1]([F:4])[CH:2]1Br (rearrangement): broken C3–F4; formed C1–F4, C2–C3; barrier 78.2 ± 2.0 kcal/mol, energy change 21.6 ± 0.4 kcal/mol

F[CH:2](/[CH:1]=C\Br)[F:3] → F[CH:2]=[C:1]=CBr.[FH:3] (loss of hydrogen fluoride): broken C1–H4, C2–F3; formed F3–H4; barrier 78.9 ± 0.4 kcal/mol, energy change 35.4 ± 0.4 kcal/mol

F[CH:2](F)/C=[CH:1]\Br → F[C:2](F)=C[CH2:1]Br ([1,3] hydrogen shift): broken C2–H3; formed C1–H3; barrier 97.5 ± 0.4 kcal/mol, energy change 1.1 ± 0.4 kcal/mol

FC(F)/[CH:1]=[CH:2]\[Br:3] → FC(F)[C:1](=[CH2:2])[Br:3] (rearrangement): broken C1–H4, C2–Br3; formed C1–Br3, C2–H4; barrier 100.2 ± 0.4 kcal/mol, energy change 0.1 ± 0.4 kcal/mol